Computed reactions, easiest found (gas phase, no zero-point energy; products apart; machine-learned potential)

C#CCC(C)SN=C

| product | barrier (kJ/mol) | reaction energy (kJ/mol) |
|---|---|---|
| CC1C=C=CCNS1 | 192 ± 2 | -12 ± 2 |
| C#C/C=C/C.CN=S | 228 ± 2 | +160 ± 9 |
| C#CCC=C.CN=S | 248 ± 2 | +179 ± 9 |
| C=C=C.C=CSN=C | 256 ± 2 | +112 ± 2 |

C/C(=C(/N)Cl)[C@@H](NN)[C@@H](C)N

| product | barrier (kJ/mol) | reaction energy (kJ/mol) |
|---|---|---|
| CC(=C=N)[C@@H](NN)[C@@H](C)N.Cl | 161 ± 3 | +117 ± 3 |
| C/C(=C\[C@@H](C)N)[C@@H](N)Cl.N=N | 228 ± 3 | +97 ± 3 |
| C/C(=C\NN)C(=N)Cl.CCN | 268 ± 3 | +77 ± 3 |
| C/C(=C/NN)C(N)Cl.C=CN | 285 ± 3 | +102 ± 3 |
| C=CC(NN)/C(C)=C(\N)Cl.N | 346 ± 3 | +96 ± 3 |